Computed reactant, transition state and product (gas phase, no zero-point energy; ±0.6 kcal/mol)

COC[C@@H](O)[C@](C)(O)[SiH3] → COC/C=C(/C)O.O[SiH3]

23
reactant, positions in Å
C 2.242 -1.567 2.350
O 1.037 -0.906 2.035
C 0.893 -0.719 0.638
C -0.330 0.151 0.455
O -0.125 1.400 1.099
C -0.681 0.416 -1.003
C -1.434 -0.773 -1.590
O 0.559 0.600 -1.716
Si -1.714 2.012 -1.140
H 2.283 -2.552 1.878
H 3.106 -0.983 2.021
H 2.275 -1.685 3.430
H 0.775 -1.685 0.135
H 1.771 -0.212 0.229
H -1.184 -0.358 0.913
H 0.216 1.204 1.978
H -2.392 -0.920 -1.088
H -0.847 -1.687 -1.496
H -1.637 -0.609 -2.648
H 0.351 0.787 -2.635
H -0.932 3.225 -0.868
H -2.912 1.937 -0.282
H -2.158 2.047 -2.556

23
transition state, 33.6 kcal/mol above the reactant
C 2.696 -0.932 2.193
O 1.357 -0.598 1.895
C 1.084 -0.753 0.522
C -0.345 -0.433 0.272
O -0.430 1.250 0.784
C -0.853 -0.203 -1.045
C -2.099 -0.941 -1.468
O 0.162 -0.258 -2.037
Si -1.325 1.860 -0.609
H 2.905 -1.976 1.946
H 3.392 -0.294 1.641
H 2.837 -0.780 3.259
H 1.246 -1.793 0.206
H 1.727 -0.117 -0.091
H -1.030 -0.853 0.996
H -0.201 1.716 1.601
H -2.820 -0.994 -0.653
H -1.862 -1.955 -1.800
H -2.579 -0.420 -2.297
H 0.106 0.557 -2.547
H -1.261 3.244 -0.025
H -2.787 1.622 -0.642
H -0.756 2.170 -1.960

23
product, -26.0 kcal/mol relative to the reactant
C 2.502 -0.364 2.041
O 1.182 -0.387 1.536
C 1.050 -1.288 0.438
C -0.357 -1.239 -0.040
O 0.061 2.109 1.226
C -0.713 -0.887 -1.278
C -2.121 -0.815 -1.762
O 0.249 -0.592 -2.204
Si -1.185 2.363 0.213
H 2.798 -1.355 2.394
H 3.207 -0.035 1.274
H 2.518 0.336 2.871
H 1.316 -2.293 0.783
H 1.740 -1.006 -0.361
H -1.139 -1.495 0.662
H 0.417 1.209 1.310
H -2.816 -1.060 -0.964
H -2.277 -1.507 -2.592
H -2.347 0.194 -2.113
H -0.166 -0.172 -2.959
H -1.553 3.783 0.340
H -2.366 1.530 0.529
H -0.837 2.096 -1.204

Bond lengths, start to saddle to product (Å; atoms in order): C4-O5 1.42, 1.76, 3.60; C6-Si9 1.91, 2.16, 3.61; O5-Si9 2.81, 1.76, 1.62